Isomers, calculated energies in kJ/mol (gas phase, electronic energies; best shapes found; ±3 kJ/mol)

CO[C@H]1O[C@H](N)O[C@@H]1C=O  0
CO[C@H]1O[C@@H]2N[C@H](O)[C@H]1O2  4
CO[C@@H](O)[C@@H](C=O)OC=N  12
CO[C@@H](OC=N)[C@H](O)C=O  34